[1,5] hydrogen shift, calculated reaction energy and barrier (gas phase, no zero-point energy; closed-shell steps only)

(reaction energy, barrier; kJ/mol)
CC1=CCCC(C)=C1O>>CC1=C(O)C(C)CC=C1  3 ± 2  189 ± 2
C=NC1=C(C)CC1C=N>>C=C1CC(C=N)/C1=N/C  6 ± 3  175 ± 3
NCCc1ccccc1>>NCC=C1C=CCC=C1  119 ± 3  410 ± 3
OCC1=CCC=C=C1>>OCC1=CC#CCC1  54 ± 1  218 ± 1
O=C1CBC(CCl)=C1F>>OC1=C(F)C(CCl)=BC1  224 ± 3  392 ± 3
C=C1CCN=C1CN>>CC1=C(CN)N=CC1  -7 ± 2  322 ± 3
C=C(C=S)/C(C)=C1/CN1>>C/C(C=S)=C(/C)C1=NC1  -36 ± 3  133 ± 3
C=C=C(C=O)CNO>>C=C/C(=C\[O-])C[NH+]=O  56 ± 9  180 ± 2
[O-]C(F)C1=CCC1>>OC(F)C1=C[CH-]C1  121 ± 2  226 ± 2
C#CO/C(N)=C(\C)C(=C)OC>>C#COC(=N)/C(C)=C(\C)OC  -26 ± 3  102 ± 3
NCCc1cccs1>>NC/C=C1/C=CCS1  65 ± 2  411 ± 2
N/C(O)=C1\CC1=O>>NC(=O)C1=C(O)C1  -13 ± 2  53 ± 2
C=C/C(NCO)=C(\N)NN>>C/C=C(/NCO)C(=N)NN  -39 ± 3  142 ± 3
CC(C)/C=N/C=N\CCl>>CC(C)C/N=C\N=C/Cl  0 ± 3  127 ± 3
B[SiH2]/C(O)=C(/C)CC>>[BH3-][SiH2]C(=[OH+])/C(C)=C/C  77 ± 2  116 ± 2
N#C[C@@H]1C[C@H]1c1cccs1>>N#CC1C/C1=C1/C=CCS1  107 ± 3  429 ± 3
c1ccc(C2CC2)cc1>>C1=CC(=C2CC2)C=CC1  155 ± 2  439 ± 2
C=C1CC=CC1=S>>C=C1C=CC=C1S  20 ± 2  328 ± 2
B[SiH2]/C(O)=C(/C)CC>>[BH3-][SiH2]C(=[OH+])/C(C)=C\C  76 ± 2  136 ± 2
C=C/C(CC)=C(\O)SCC>>C/C=C(/CC)C(=O)SCC  -71 ± 3  88 ± 3
COC(CCl)C(C)=C=C=O>>C=C(C#CO)C(CCl)OC  73 ± 3  331 ± 3
C#C/C(CCN)=C(\S)Cl>>C=C=C(CCN)C(=S)Cl  -24 ± 3  130 ± 3
CC1CN=C(C=O)C=N1>>CC1C=NC(C=O)=CN1  -23 ± 3  192 ± 3